Computed reactions, easiest found (electronic energies, gas phase; products apart, ions in contact; closed-shell steps only)

Start: CC1(N)C=CC1=C=C=N
1. C/C(N)=C\C=C=C=C=N; Ea = 25 ± 1 kcal/mol, energy change -6 ± 1 kcal/mol
2. CC(=N)/C=C\C#CC=N; Ea = 45 ± 1 kcal/mol, energy change -18 ± 1 kcal/mol
3. C=CC(C)(N)C#CC#N; Ea = 73 ± 1 kcal/mol, energy change -25 ± 1 kcal/mol
4. CC12C=CC1=C([C-]=N)[NH2+]2; Ea = 77 ± 1 kcal/mol, energy change 70 ± 1 kcal/mol
5. CC(=N)/C=C\C=C=C=N; Ea = 81 ± 1 kcal/mol, energy change -12 ± 1 kcal/mol

Start: CC1(SCCBr)CC=NCC1
1. C=C1CC=NCC1.SCCBr; Ea = 68 ± 1 kcal/mol, energy change 23 ± 1 kcal/mol
2. C=C(CC/N=C\C)SCCBr; Ea = 81 ± 2 kcal/mol, energy change 20 ± 1 kcal/mol

Start: CC(C(=O)[O-])[N+](=O)[O-]
1. CC=[N+]([O-])[O-].O=C=O; Ea = 17 ± 1 kcal/mol, energy change 13 ± 1 kcal/mol
2. CC1OC1=O.O=N[O-]; Ea = 40 ± 1 kcal/mol, energy change 36 ± 1 kcal/mol
3. CC(C(=O)O)=[N+]([O-])[O-]; Ea = 42 ± 1 kcal/mol, energy change -6 ± 1 kcal/mol
4. COC(=O)C=[N+]([O-])[O-]; Ea = 84 ± 1 kcal/mol, energy change 23 ± 1 kcal/mol

Start: C=C=C/C(ON)=C(/C)CC
1. C=C1C=C(ON)C1(C)CC; Ea = 34 ± 1 kcal/mol, energy change -9 ± 1 kcal/mol
2. C=C(C)/C=C(/ON)C(=C)C; Ea = 63 ± 1 kcal/mol, energy change -13 ± 1 kcal/mol
3. C=C1C=C(ON)C(C)CC1; Ea = 83 ± 1 kcal/mol, energy change -38 ± 1 kcal/mol

Start: C=C(C)N1[C@@H](O)C=CC[C@@H]1C
1. CC(C)=NC(C)C/C=C\C=O; Ea = 41 ± 1 kcal/mol, energy change 1 ± 1 kcal/mol
2. C=C(C)NC(C)C/C=C\C=O; Ea = 41 ± 1 kcal/mol, energy change 6 ± 1 kcal/mol
3. C=C(C)N1C=CC=CC1C.O; Ea = 54 ± 1 kcal/mol, energy change 5 ± 1 kcal/mol
4. C[C@H]1C[C@H]2C[C@]3(C)[C@H]2[C@H](O)N13; Ea = 61 ± 2 kcal/mol, energy change 18 ± 1 kcal/mol
5. C=CC.CC1CC=CC(O)=N1; Ea = 69 ± 1 kcal/mol, energy change 2 ± 1 kcal/mol
6. C=C(C)N1[C@@H](C)CC[C@@H]2O[C@@H]21; Ea = 72 ± 1 kcal/mol, energy change 8 ± 1 kcal/mol
7. C=CC/C=C\C(O)NC(=C)C; Ea = 80 ± 1 kcal/mol, energy change 16 ± 1 kcal/mol

Start: CC(CF)C(=O)[O-]
1. C/C(CF)=C(\[O-])O; Ea = 52 ± 1 kcal/mol, energy change 20 ± 1 kcal/mol
2. C/C(CF)=C(/[O-])O; Ea = 56 ± 1 kcal/mol, energy change 21 ± 1 kcal/mol
3. C=C(C)C(=O)[O-].F; Ea = 56 ± 1 kcal/mol, energy change 4 ± 1 kcal/mol
4. C=CCF.O=[C-]O; Ea = 75 ± 1 kcal/mol, energy change 61 ± 1 kcal/mol

Start: C[C@@H]1O[C@]1(C(N)=O)C(C)(C)C
1. C[C@@H]1O[C@]1(C(=N)O)C(C)(C)C; Ea = 52 ± 1 kcal/mol, energy change 17 ± 1 kcal/mol
2. CC(C(N)=O)C(=O)C(C)(C)C; Ea = 57 ± 2 kcal/mol, energy change -26 ± 1 kcal/mol
3. CC(=O)C(C(N)=O)C(C)(C)C; Ea = 61 ± 2 kcal/mol, energy change -25 ± 1 kcal/mol
4. C=CC(O)(C(N)=O)C(C)(C)C; Ea = 71 ± 1 kcal/mol, energy change -9 ± 1 kcal/mol

Start: O=C([O-])C(CC(F)F)C1CC1
1. [CH2-][C@@H]1COC(=O)[C@H]1CC(F)F; Ea = 52 ± 1 kcal/mol, energy change 41 ± 1 kcal/mol
2. [CH2-][C@@H]1COC(=O)[C@@H]1CC(F)F; Ea = 53 ± 1 kcal/mol, energy change 40 ± 1 kcal/mol
3. [O-]/C(O)=C(\CC(F)F)C1CC1; Ea = 54 ± 1 kcal/mol, energy change 20 ± 1 kcal/mol
4. O=C(O)[C@@H](CC(F)F)[C@H]1[CH-]C1; Ea = 55 ± 1 kcal/mol, energy change 51 ± 1 kcal/mol
5. O=C(O)[C@@H](CC(F)F)[C@@H]1[CH-]C1; Ea = 58 ± 1 kcal/mol, energy change 56 ± 1 kcal/mol
6. O=C1OCC[CH-]C1CC(F)F; Ea = 69 ± 1 kcal/mol, energy change 42 ± 1 kcal/mol
7. C1=CC1.[O-]/C(O)=C\CC(F)F; Ea = 80 ± 1 kcal/mol, energy change 71 ± 1 kcal/mol

Start: CC[C@@](F)(Cl)[C@H](O)[C@H](C)OC
1. C/C=C(\F)[C@H](O)[C@H](C)OC.Cl; Ea = 50 ± 1 kcal/mol, energy change 19 ± 1 kcal/mol
2. CC/C(Cl)=C(\O)C(C)OC.F; Ea = 67 ± 1 kcal/mol, energy change 10 ± 1 kcal/mol
3. C=C[C@@H](O)[C@](F)(Cl)CC.CO; Ea = 72 ± 1 kcal/mol, energy change 19 ± 1 kcal/mol
4. CCC(F)Cl.COC(C)C=O; Ea = 99 ± 1 kcal/mol, energy change 19 ± 1 kcal/mol
5. CCC(F)(Cl)C=O.CCOC; Ea = 104 ± 1 kcal/mol, energy change 21 ± 1 kcal/mol

Start: CC(O)(O)OC(=N)Cl
1. CC(=O)O.NC(=O)Cl; Ea = 9 ± 1 kcal/mol, energy change -16 ± 1 kcal/mol
2. CC(=O)OC(=N)Cl.O; Ea = 46 ± 1 kcal/mol, energy change 10 ± 1 kcal/mol

Start: CS[C@@H](CO)[C@H](Cl)Br
1. CS/C(=C\Br)CO.Cl; Ea = 59 ± 1 kcal/mol, energy change 15 ± 1 kcal/mol
2. C=C(SC)C(Cl)Br.O; Ea = 66 ± 1 kcal/mol, energy change 13 ± 1 kcal/mol
3. C=O.CSCC(Cl)Br; Ea = 96 ± 1 kcal/mol, energy change 20 ± 1 kcal/mol

Start: N#CN1OC12CCC2
1. N#CN1CCCC1=O; Ea = 24 ± 2 kcal/mol, energy change -86 ± 1 kcal/mol
2. N#CN(O)C1=CCC1; Ea = 67 ± 1 kcal/mol, energy change -1 ± 1 kcal/mol